Computed reactions and barriers (gas phase, electronic energies; products apart; ±0.6 kcal/mol)

CC(C)[N:1]1C=CC=C[CH2:2]1>>CC(C)/[N:1]=C/C=C\C=[CH2:2]
broken N1–C2
activation energy 31.4 kcal/mol, energy change 8.4 kcal/mol

CC(C)N1C=[CH:1]C=C[CH2:2]1>>CC(C)[N+]1=C[CH2:1]C=C[CH-:2]1
broken C2–H3; formed C1–H3
activation energy 45.9 kcal/mol, energy change 19.3 kcal/mol

C[CH:3]([N:2]1C=[CH:1]C=CC1)[CH3:4]>>C1=C[CH2:1]C=[N:2]C1.C[CH:3]=[CH2:4]
broken N2–C3, C4–H5; formed C1–H5
activation energy 59.8 kcal/mol, energy change 20.9 kcal/mol

CC(C)N1[CH:2]=CC=[CH:1][CH2:3]1>>CC(C)N1[C@H:2]2C=C[CH2:1][C@@H:3]12
broken C3–H4; formed C1–H4, C2–C3
activation energy 72.4 kcal/mol, energy change 13.2 kcal/mol